Loss of formic acid: 6 computed examples (gas phase, electronic energies; products apart; closed-shell steps only; machine-learned potential, ±0.6 kcal/mol)

(barrier, reaction energy; kcal/mol)
NC(O)OC(=O)O → NC(=O)O.O=CO: 49.9, -2.7
C=N[C@H](O)O[C@@H](O)Cl → O/C=N/CCl.O=CO: 20.6, -11.7
C=CC(C)(NN)C(O)O → C/C=C(/C)NN.O=CO: 46.0, -0.6
CSC#COC(O)O → CSC=C=O.O=CO: 14.9, -30.3
NOCCCCOCO → CCCCON.O=CO: 85.5, -11.4
CSC#COC(O)O → CSC#CO.O=CO: 31.1, 2.8